Calculated start, saddle point and product (electronic energies, gas phase; ±0.6 kcal/mol)

CC#CP1BCCC1 → CC#C[P+]1=CCC[BH2-]1 (hydrogen shift)

Reactant (Å):
C -3.140 1.873 -1.738
C -1.941 1.494 -1.001
C -0.949 1.173 -0.382
P 0.519 0.834 0.511
B 0.139 -0.508 1.775
C 1.212 -1.631 1.578
C 2.261 -1.166 0.557
C 1.545 -0.329 -0.510
H -3.235 1.278 -2.645
H -3.108 2.923 -2.021
H -4.029 1.708 -1.131
H -0.733 -0.497 2.579
H 0.617 -2.445 1.132
H 1.641 -2.051 2.489
H 3.003 -0.542 1.062
H 2.798 -1.998 0.101
H 0.902 -0.954 -1.131
H 2.239 0.209 -1.153

Transition state (Å), 40 kcal/mol above it:
C -2.657 2.495 -1.780
C -1.609 1.906 -0.955
C -0.742 1.401 -0.274
P 0.496 0.791 0.819
B -0.014 -1.208 1.049
C 1.332 -1.760 1.743
C 2.192 -1.346 0.517
C 1.155 -0.479 -0.195
H -2.747 1.961 -2.724
H -2.434 3.538 -1.996
H -3.616 2.448 -1.267
H -1.182 -1.127 1.276
H 1.370 -2.830 1.938
H 1.631 -1.241 2.652
H 3.106 -0.798 0.739
H 2.443 -2.205 -0.102
H -0.006 -1.711 -0.104
H 1.023 -0.465 -1.269

Product (Å), at 24 kcal/mol:
C -2.449 3.031 -1.781
C -1.614 2.014 -1.161
C -0.903 1.171 -0.654
P -0.044 -0.051 0.214
B -0.348 -1.616 1.425
C 1.263 -1.840 1.589
C 2.070 -1.541 0.309
C 1.466 -0.353 -0.386
H -2.597 2.814 -2.837
H -1.981 4.010 -1.691
H -3.422 3.068 -1.295
H -0.953 -1.285 2.405
H 1.440 -2.871 1.901
H 1.642 -1.196 2.387
H 3.130 -1.376 0.511
H 2.011 -2.389 -0.383
H -0.922 -2.396 0.705
H 1.955 0.177 -1.191

Bond lengths, start to saddle to product (Å; atoms in order): C8-H17 1.09, 1.69, 3.33; B5-H17 3.04, 1.26, 1.21


CC1(C)C=NC(Cl)=CC1Cl → CC1(C)C=CC(Cl)=NC1Cl ([1,5] shift of a group)

Reactant (Å):
C 0.378 0.012 -1.573
C -0.421 0.143 -0.263
C -1.902 0.273 -0.596
C 0.076 1.380 0.441
N 1.105 1.435 1.200
C 1.762 0.224 1.439
Cl 3.319 0.405 2.153
C 1.246 -0.989 1.208
C -0.107 -1.084 0.595
Cl -1.303 -1.318 1.942
H 1.448 -0.069 -1.386
H 0.050 -0.875 -2.117
H 0.201 0.882 -2.203
H -2.502 0.434 0.296
H -2.053 1.111 -1.277
H -2.260 -0.630 -1.089
H -0.456 2.311 0.266
H 1.762 -1.885 1.520
H -0.207 -1.983 -0.010

Transition state (Å), 28 kcal/mol above it:
C 0.518 0.209 -1.547
C -0.407 0.087 -0.306
C -1.845 0.088 -0.799
C -0.101 1.189 0.664
N 1.084 1.269 1.246
C 1.764 0.132 1.344
Cl 3.370 0.249 1.929
C 1.200 -1.126 1.129
C -0.023 -1.130 0.484
Cl -1.426 -0.168 2.271
H 1.567 0.268 -1.272
H 0.373 -0.657 -2.190
H 0.248 1.099 -2.112
H -2.546 -0.017 0.023
H -2.053 1.018 -1.328
H -1.993 -0.733 -1.502
H -0.719 2.079 0.690
H 1.651 -2.014 1.541
H -0.529 -2.065 0.278

Product (Å), at -3 kcal/mol:
C 0.367 0.397 -1.555
C -0.407 0.008 -0.284
C -1.882 -0.151 -0.634
C -0.180 1.119 0.746
N 1.167 1.185 1.290
C 1.737 0.065 1.457
Cl 3.317 0.051 2.171
C 1.206 -1.248 1.091
C 0.166 -1.274 0.252
Cl -1.295 0.983 2.156
H 1.428 0.533 -1.352
H 0.257 -0.382 -2.309
H -0.032 1.325 -1.964
H -2.464 -0.482 0.222
H -2.297 0.795 -0.985
H -1.988 -0.885 -1.434
H -0.413 2.083 0.304
H 1.689 -2.134 1.471
H -0.245 -2.214 -0.097

Bond lengths, start to saddle to product (Å; atoms in order): C9-Cl10 1.82, 2.47, 3.30; C4-Cl10 3.38, 2.49, 1.80


CCC(=O)C(=O)NN → CCC(=O)/C(O)=N\N ([1,3] hydrogen shift)

Reactant (Å):
C 2.304 0.860 0.654
C 1.452 -0.155 -0.084
C 0.010 0.253 -0.174
O -0.427 1.295 0.264
C -0.888 -0.708 -0.965
O -0.418 -1.303 -1.921
N -2.186 -0.814 -0.605
N -2.843 -0.185 0.465
H 2.289 1.821 0.146
H 3.334 0.516 0.712
H 1.934 1.021 1.665
H 1.481 -1.139 0.393
H 1.797 -0.327 -1.104
H -2.770 -1.367 -1.210
H -2.531 -0.599 1.334
H -2.573 0.789 0.475

Transition state (Å), 44 kcal/mol above it:
C 2.405 0.889 0.464
C 1.485 -0.024 -0.325
C 0.036 0.250 -0.070
O -0.385 1.238 0.501
C -0.935 -0.784 -0.541
O -0.643 -1.803 -1.285
N -2.201 -0.866 -0.244
N -3.029 0.103 0.322
H 2.208 1.934 0.236
H 3.445 0.672 0.232
H 2.256 0.753 1.533
H 1.664 -1.081 -0.121
H 1.635 0.080 -1.404
H -1.971 -1.893 -1.025
H -3.569 -0.340 1.053
H -2.439 0.830 0.719

Product (Å), at 5 kcal/mol:
C 2.349 0.943 0.270
C 1.389 -0.075 -0.317
C -0.036 0.167 0.102
O -0.359 1.096 0.825
C -1.064 -0.786 -0.387
O -0.554 -1.818 -1.120
N -2.326 -0.757 -0.178
N -2.904 0.293 0.467
H 2.096 1.950 -0.055
H 3.368 0.723 -0.041
H 2.308 0.932 1.356
H 1.649 -1.096 -0.030
H 1.412 -0.077 -1.409
H -1.305 -2.360 -1.380
H -3.775 0.005 0.875
H -2.286 0.819 1.071

Changing bonds at start, saddle and product (Å; atoms numbered as listed): N7-H14 1.01, 1.31, 2.25; O6-H14 2.46, 1.36, 0.96